Isomers, calculated energies in kcal/mol (gas phase, electronic energies; best shapes found; machine-learned potential, ±0.5 kcal/mol)

isomer,energy
CN=C=C1CNC(C)N1C,0.0
C=CNCC(=C=NC)NC,13.0
C=NC#CN(C)C(C)NC,28.9

---

isomer,energy
O=CC1CN=NN1,0.0
[N-]=[N+]=CC(N)C=O,6.7
O/C=C1\CN=NN1,8.4
O[C@@H]1[C@H]2CN=NN12,21.6
O[C@@H]1[C@H]2CN1N=N2,36.8
O[C@@H]1[C@@H]2C=NN1N2,47.5

---

isomer,energy
N/C=C(/CO)SS,0.0
N=CC(CO)SS,1.5
N[C@@H]1OC[C@@H]1SS,9.9

---

isomer,energy
NC[C@@H]1CC[C@H](S)S1,0.0
NC[C@@H]1CC[C@@H](S)S1,0.2
NCC(S)CCC=S,17.6
NCC(S)C/C=C/S,18.5